Isomers, calculated energies in kcal/mol (gas phase, electronic energies; best shapes found; machine-learned potential)

isomer,energy
NC(=O)CC1CCCC1,0.0
C=CCCCCC(N)=O,16.0 ± 0.6
C=CCCCCC(=N)O,27.3 ± 0.6

---

isomer,energy
C=C=C(F)/N=C(\C)OC,0.0
C#C/C(F)=N\C(C)OC,7.8 ± 0.6
CC=C=C(F)/N=C\OC,8.3 ± 0.6
C/C=N/C(F)=C=COC,9.9 ± 0.6
C/C=N\C(F)=C=COC,13.1 ± 0.6
COC(C)N=C=C=CF,18.2 ± 0.6

---

isomer,energy
FC1CSSC1,0.0
FCC1CSS1,15.6 ± 0.4
FC(C=S)CS,20.7 ± 0.5

---

isomer,energy
C1CCCCC1,0.0
CC1CCCC1,4.6 ± 0.2
C=CCCCC,20.7 ± 0.2
C[C@H]1CC[C@@H]1C,21.6 ± 0.2
CC[C@H]1C[C@@H]1C,24.6 ± 0.2
CCCC1CC1,26.3 ± 0.2